[1,3] hydrogen shift: 8 computed examples (gas phase, electronic energies; closed-shell steps only; ±0.6 kcal/mol)

barrier, reaction energy in kcal/mol
CC(=O)C(N)=C=C(C)C>>C=C(O)C(N)=C=C(C)C  71.5  +13.9
COC(C)(CF)C(N)=S>>COC(C)(CF)C(=N)S  42.8  +11.0
C=C(C)C1NC1=S>>C=C(C)C1N=C1S  55.9  +2.0
C=C1OC(=S)COC1C>>C=C1OC(S)=COC1C  59.0  +5.9
CC(C)(O)C(O)=C=C1CC1>>CC(C)(O)C(=O)C=C1CC1  46.2  -24.8
FC1(Br)CCC(=S)S1>>FC1(Br)CC=C(S)S1  63.0  +9.4
C=C(NC)N(N)C(C)=O>>C=C(O)N(N)C(=C)NC  70.6  +24.8
N/C(S)=C\CCF>>N=C(S)CCCF  63.7  -5.2